Computed reactions and their energies (gas phase, electronic energies; reactants and products apart; closed-shell steps only; ±0.6 kcal/mol)

Reactant: C[C@H]1CC[C@@]1(NN)[SiH2]F
Product: CCC(C)/C(=N\N)[SiH2]F
Reaction energy: -17.3 kcal/mol

* * *

Reactant: COC(=O)CP(=O)(O)O
Product: COC(=O)CP(=O)([O-])[OH2+]
Reaction energy: 28.6 kcal/mol

Reactant: COC(=O)CP(=O)(O)O
Product: CO/C(O)=C/P(=O)(O)O
Reaction energy: 14.7 kcal/mol

Reactant: COC(=O)CP(=O)(O)O
Product: COC(=O)C=P(O)(O)O
Reaction energy: 28.9 kcal/mol

Reactant: COC(=O)CP(=O)(O)O
Product: COP1(O)(O)CC(=O)O1
Reaction energy: 22.4 kcal/mol

Reactant: COC(=O)CP(=O)(O)O
Product: COP(=O)(O)CC(=O)O
Reaction energy: 3.1 kcal/mol

* * *

Reactant: C=C=S.O/N=C1\CCO1
Product: C=C(S)C1(N=O)CCO1
Reaction energy: -6.8 kcal/mol

Reactant: C=C=S.O/N=C1\CCO1
Product: C=CSC1(N=O)CCO1
Reaction energy: -3.8 kcal/mol

Reactant: C=C=S.O/N=C1\CCO1
Product: CC(=S)C1(N=O)CCO1
Reaction energy: -10.2 kcal/mol

Reactant: C=C=S.O/N=C1\CCO1
Product: CC(=S)O/N=C1\CCO1
Reaction energy: -31.1 kcal/mol

Reactant: C=C=S.O/N=C1\CCO1
Product: CC(=S)N(O)C1=CCO1
Reaction energy: -18.9 kcal/mol

Reactant: C=C=S.O/N=C1\CCO1
Product: ON(CC=S)C1=CCO1
Reaction energy: 0.6 kcal/mol

* * *

Reactant: CCC(Br)(CF)C(C)C
Product: CCC(F)(CBr)C(C)C
Reaction energy: -4.0 kcal/mol

Reactant: CCC(Br)(CF)C(C)C
Product: Br.CCC(CF)=C(C)C
Reaction energy: 20.2 kcal/mol

Reactant: CCC(Br)(CF)C(C)C
Product: Br.C/C=C(\CF)C(C)C
Reaction energy: 21.3 kcal/mol

Reactant: CCC(Br)(CF)C(C)C
Product: Br.CC/C(=C\F)C(C)C
Reaction energy: 20.2 kcal/mol

Reactant: CCC(Br)(CF)C(C)C
Product: CC[C@H](C(C)C)[C@H](F)Br
Reaction energy: 2.5 kcal/mol